Isomers by computed energy, kcal/mol (gas phase, no zero-point energy; best shapes found; ±0.6 kcal/mol)

CN(C=O)Cc1ccncc1 < O=CN1CC2=CCN=CC2C1 < C=C1C=CN=CC1O/C=N/C < CN1CC2=C[C@H]3N=C[C@@H]2[C@@H]1O3
0.0, 19.3, 48.9, 62.8

CC1=NCO/C1=C\O < CC1=C(C=O)OCN1 < CC(=N)C1=COCO1
0.0, 7.0, 13.9

CC(=O)CN(C)C=O < CN(C=O)CCC=O < CN(C=O)/C=C/CO < CN(C=O)/C=C\CO < CN(C=O)CC1CO1 < CN1C[C@H]2O[C@H]2[C@@H]1O
0.0, 6.7, 14.2, 16.4, 28.1, 35.4

N=C1OCO/C1=C/CC=O < N=C(C#CCC=O)OCO < N=C(C#C/C=C/O)OCO < NC(=C=C=CC=O)OCO < N=C(OCO)C1=C=CCO1
0.0, 21.9, 28.5, 32.0, 59.2